Loss of acetylene, calculated (gas phase, electronic energies; products apart; closed-shell steps only; from a machine-learned potential, ±0.6 kcal/mol)

(barrier, reaction energy; kcal/mol)
C=CC(N)/C=N/O → C#C.N/C=C\NO: 75, 49
C=C[C@@H](C#CO[C@H](C)N)OC → C#C.COC=C=COC(C)N: 68, 31
C=CC(C#CO)C(=O)S → C#C.O=C(S)C=C=CO: 63, 29
C=CC(C)(O)/C=C/O → C#C.C/C(O)=C\CO: 75, 38
C=CC(/C=C(\F)BN)CC → C#C.CC/C=C\C(F)BN: 82, 47